Isomers, calculated energies in kcal/mol (electronic energies, gas phase; best shapes found; from a machine-learned potential, ±0.6 kcal/mol)

C=C1[C]NNC(=O)O1 < O=C=NNC1CC1=O < O=C1NNC2=C(C2)O1 < OC1=NNC2=C(C2)O1
0, 7, 29, 38

CC(=N)[C@@H]1[C@H]2COC[C@@H]1C2 < C=C(N)[C@@H]1[C@H]2COC[C@@H]1C2 < [CH-]=C([NH3+])[C@@H]1[C@H]2COC[C@@H]1C2
0, 4, 74

O=CNC=C=CCl < ClC1=C=CNCO1 < C=[NH+]C=C=C([O-])Cl
0, 38, 39

CC(F)(C=O)CS < C[C@]1(F)CS[C@@H]1O < CCC(F)(S)C=O < O[C@H]1C[C@@]1(F)CS
0, 1, 3, 21

C=C=C/C=C/Br < C#CCC(=C)Br < C#CC/C=C\Br < Br/C=C\C1C=C1
0, 3, 5, 22

CCC1=C(C)CP(Cl)C1(F)Cl < CCC1=C(C)P(CCl)C1(F)Cl < C/C=C(\C(C)=P\CCl)C(F)Cl < C/C=C(/C(C)=P/CCl)C(F)Cl ≈ CCC(/C(C)=P\CCl)=C(/F)Cl < C=C=C(CC)C(F)(Cl)PCCl < C=C1[C@]2(CC)[C@@](F)(Cl)[PH]12CCl
0, 34, 43, 45, 45, 59, 85